Loss of carbon monoxide, calculated (electronic energies, gas phase; products apart; closed-shell steps only)

(barrier, reaction energy; kcal/mol)
- N=C[C@@]12NC(=O)[C@@H]1O2 → N=CC(=N)C=O.[C-]#[O+]: 22.5 ± 0.6, -20.4 ± 0.6
- CNC1(C)CCCCC1=O → CCCC/C(C)=N\C.[C-]#[O+]: 94.1 ± 0.7, 18.1 ± 0.7
- CC(C)CNC=O → CC(C)CN.[C-]#[O+]: 85.8 ± 0.5, 16.2 ± 0.5
- O=C=C1O[C@@H]2N[C@H]2CS1 → N=CC1CSC1=O.[C-]#[O+]: 28.9 ± 0.6, -75.8 ± 0.6
- CC1(C)C(=O)CCC1F → CC1(C)CCC1F.[C-]#[O+]: 95.8 ± 2.1, 26.0 ± 0.6
- CCC(C)(OC)SC=O → CCC(C)(S)OC.[C-]#[O+]: 56.4 ± 0.7, 3.9 ± 0.6
- CC(F)(/C=C/N)SC=O → CC(F)(S)/C=C/N.[C-]#[O+]: 56.5 ± 0.7, 3.5 ± 0.6
- CC1(O)CC=CC1=O → C=CCC(C)=O.[C-]#[O+]: 73.3 ± 0.4, 15.6 ± 0.3